Computed reactions, easiest found (gas phase, no zero-point energy; products apart)

reactant: FC1CNCN1
product: C1=NCNC1.F
reaction energy: 11 ± 1 kcal/mol
barrier: 41 ± 1 kcal/mol

reactant: FC1CNCN1
product: C1=CNCN1.F
reaction energy: 19 ± 1 kcal/mol
barrier: 45 ± 1 kcal/mol

reactant: FC1CNCN1
product: C=NC(F)CN
reaction energy: 9 ± 1 kcal/mol
barrier: 61 ± 1 kcal/mol

reactant: FC1CNCN1
product: C=NCC(N)F
reaction energy: 6 ± 1 kcal/mol
barrier: 67 ± 1 kcal/mol

reactant: FC1CNCN1
product: FC1=NCNC1.[H][H]
reaction energy: 28 ± 1 kcal/mol
barrier: 104 ± 1 kcal/mol

* * *

reactant: C=C1CCCC(CS)=C(F)O1
product: C[C@]12CCC=C(CS)[C@@]1(F)O2
reaction energy: -6 ± 1 kcal/mol
barrier: 53 ± 1 kcal/mol

reactant: C=C1CCCC(CS)=C(F)O1
product: C=C=CCCC(CS)C(=O)F
reaction energy: 0 ± 1 kcal/mol
barrier: 56 ± 1 kcal/mol

reactant: C=C1CCCC(CS)=C(F)O1
product: C=CCC/C=C(/CS)C(=O)F
reaction energy: -11 ± 1 kcal/mol
barrier: 63 ± 2 kcal/mol

reactant: C=C1CCCC(CS)=C(F)O1
product: C=C=CCC/C(CS)=C(\O)F
reaction energy: 21 ± 1 kcal/mol
barrier: 75 ± 1 kcal/mol